O=C1C=CC(=O)C(OC(F)(F)F)=C1 with 12 partners: lowest calculated barriers found (gas phase, no zero-point energy; relative to separate molecules; products in contact; machine-learned potential)

hydrogen chloride: O=C1C=CC(O)(Cl)C(OC(F)(F)F)=C1, barrier 122 ± 4 kJ/mol, ΔE -24 ± 4 kJ/mol
formic acid: O=COC1(O)C=CC(=O)C=C1OC(F)(F)F, barrier 58 ± 5 kJ/mol, ΔE -14 ± 5 kJ/mol
methanethiol: CSC1(O)C=CC(=O)C(OC(F)(F)F)=C1, barrier 148 ± 4 kJ/mol, ΔE -35 ± 5 kJ/mol
diazomethane: O=C1C(OC(F)(F)F)=CC(=O)[C@@H]2N=NC[C@H]12, barrier 34 ± 5 kJ/mol, ΔE -122 ± 5 kJ/mol
ozone: O=C1C=CC(=O)[C@@]2(OC(F)(F)F)OOO[C@@H]12, barrier 28 ± 5 kJ/mol, ΔE -181 ± 5 kJ/mol
dimethylborane: CB(C)C1CC(=O)C(OC(F)(F)F)=CC1=O, barrier 27 ± 5 kJ/mol, ΔE -128 ± 5 kJ/mol
vinyl alcohol: O=CCC1(OC(F)(F)F)CC(=O)C=CC1=O, barrier 119 ± 5 kJ/mol, ΔE -112 ± 5 kJ/mol
hydrogen sulfide: O=C1C=CC(O)=C/C1=[O+]\C(F)(F)F.[SH-], barrier 143 ± 9 kJ/mol, ΔE 130 ± 9 kJ/mol
phosphaethene: C=PC1CC(=O)C=C(OC(F)(F)F)C1=O, barrier 110 ± 4 kJ/mol, ΔE -96 ± 4 kJ/mol
isoprene: CC1=CC[C@@H]2C(=O)C(OC(F)(F)F)=CC(=O)[C@@H]2C1, barrier 75 ± 5 kJ/mol, ΔE -172 ± 5 kJ/mol
formonitrile oxide: O=C1C(OC(F)(F)F)=CC(=O)[C@@H]2C=NO[C@H]12, barrier 50 ± 5 kJ/mol, ΔE -149 ± 5 kJ/mol
cyclopentadiene: O=C1C=CC(=O)[C@]2(OC(F)(F)F)[C@@H]3C=C[C@@H](C3)[C@H]12, barrier 51 ± 5 kJ/mol, ΔE -104 ± 5 kJ/mol